Loss of isocyanic acid: 6 computed examples (gas phase, electronic energies; products apart; closed-shell steps only; ±0.7 kcal/mol)

reaction energy, barrier in kcal/mol
CC(C)(OC#N)C1=C(O)C1>>CC(C)=C1CC1=O.N=C=O  -15.7  9.1
CC(C)(OC#N)C1=C(O)C1>>C=C(C)C1=C(O)C1.N=C=O  -3.3  29.7
C/C(=N\C(=N)O)C1(C)OC1=O>>CC(=N)C1(C)OC1=O.N=C=O  2.2  45.5
C=C=C(S)C(C)C(N)=O>>C=C/C(S)=C/C.N=C=O  1.2  54.2
C=C=C(S)C(C)C(N)=O>>C=C=C(S)CC.N=C=O  17.0  85.6
NC(=O)[C@@H]1CC[C@H]1C(=O)Br>>N=C=O.O=C(Br)C1CCC1  19.0  89.0